Calculated reaction energies (gas phase, no zero-point energy; ±0.6 kcal/mol)

Start: C/N=C1/OC1C#CS
- C=NC(=O)CC#CS: ΔE = -31 kcal/mol
- CN1C(=O)C=C=C1S: ΔE = -23 kcal/mol  ([3,3] sigmatropic shift)